Isomers, calculated energies in kJ/mol (gas phase, no zero-point energy; best shapes found; machine-learned potential)

NC(=S)N[SiH3]  0
N=C(N)S[SiH3]  51 ± 2
N=C(S)N[SiH3]  56 ± 2
N/C(S)=N\[SiH3]  65 ± 2
[NH3+]/C([S-])=N/[SiH3]  127 ± 2
N=C([S-])[NH2+][SiH3]  140 ± 1

C=C1CNC(=S)N1C#CC  0
CC#CNC1=NCC=CS1  42 ± 3
C#CCNC1=N/C(=C/C)S1  101 ± 3
C#CCNC(=S)NC#CC  129 ± 3
C=C=CSC(=N)NC#CC  163 ± 3
C#CC/N=C(\[S-])[NH+]=C=CC  240 ± 3
C#CC/N=C(\[S-])[NH2+]C#CC  294 ± 3

FC(F)(F)NC(=S)Nc1cccs1  0
FC(F)(F)/N=C([S-])/[NH+]=C1\CC=CS1  117 ± 4
FC(F)(F)NC1=N/C(=C\C=C/S)S1  171 ± 4

C[C@@]1(O)CC[C@@H](O)O1  0
CC(=O)CCC(O)O  9 ± 1
CC(O)(O)CCC=O  21 ± 1
C=C(O)CCC(O)O  65 ± 1

C[Si](C)(C)NC(=S)Nc1ccc(Cl)cc1  0
C[Si](C)(C)[NH2+]/C([S-])=N/c1ccc(Cl)cc1  99 ± 4
C[Si](C)(C)/N=C([S-])/[NH+]=C1/C=CC(Cl)=CC1  198 ± 4

NC(=S)NB(O)O  0
N=C(S)NB(O)O  48 ± 2
[NH2+]=C(S)N=[B-](O)O  83 ± 2
N=C1[NH2+][B-](O)(O)S1  146 ± 2
N=C([S-])[NH2+]B(O)O  147 ± 2
[NH3+]C(=S)N=[B-](O)O  149 ± 2